Addition, calculated (gas phase, no zero-point energy; relative to separate molecules; closed-shell steps only; from a machine-learned potential)

barrier in kcal/mol
FC1C=C(Cl)S1.N=C(O)CCS | O=C(CCS)N[C@@H]1[C@@H](Cl)S[C@H]1F | 43.8 ± 0.8
C/C(S)=C/CO.C=C/C=C/NO | C=C[C@H](CNO)[C@@H](CO)C(C)=S | 28.3 ± 0.8
C/C=C(/N)F.S=C=CC(=S)Br | CC(C(=N)F)/C(S)=C/C(=S)Br | 3.5 ± 0.8
C/C(N)=C(\N)O.N#CC([SiH3])Br | C[C@](N)([SiH2][C@@H](Br)C#N)[C@H](N)O | 43.0 ± 0.8
C#CCC(=N)O.F/C=C1\NS1 | N=C(O)C/C=C/C(F)C1=NS1 | 25.8 ± 0.8
C=NCC(=C)O.O=c1sssc1=O | C=NCC(=O)COC1SSSC1=O | 47.3 ± 0.9
C/C(N)=N/CS.C=CPC | CPCCSC/N=C(/C)N | 49.1 ± 0.8
C#CCC(=N)O.F/C=C1\NS1 | N=C(O)C=C=C[C@H](F)[C@H]1NS1 | 36.5 ± 0.8
CCC(O)=S.O=c1oooc1=O | CCC(=O)SC1(O)OOOC1=O | 0.3 ± 0.8
ClC1N=N1.SC1C=CCC1 | S[C@H]1CC=C[C@@H]1N1N[C@@H]1Cl | 25.9 ± 0.7
CS/C(S)=C/Cl.O=C(Cl)P1CO1 | CS/C(=C/Cl)SC(O)(Cl)P1CO1 | 39.1 ± 0.8
C/C(N)=C(\N)O.N=CC1(Cl)CS1 | C[C@](N)(C(=N)O)[C@H](N)[C@]1(Cl)CS1 | 17.9 ± 0.8
CS/C=C(\C)Br.O=c1o[nH]cc1F | C=C(Br)[C@H](SC)[C@]1(O)ONC=C1F | 47.6 ± 0.9
C/C(N)=C(\N)O.N#CC([SiH3])Br | CC(=N)[C@](N)(O)C(=N)[C@@H]([SiH3])Br | 34.5 ± 0.8
C/C(BN)=C\O.OCCC1CN1 | C[C@H](BN)[C@H](O)OCC[C@@H]1CN1 | 52.2 ± 0.8
NP1C=NC1=O.O=C1SSC1=S | O=C1N=CP1NC1(O)SSC1=S | 38.9 ± 0.9
NNC(N)=S.O=CC1(F)NS1 | N=C(NN)S[C@H](O)[C@@]1(F)NS1 | 7.7 ± 0.8
NC1=C2CC2S1.NCCC1=CC1 | N=C1S[C@H]2C[C@@]12C1(CCN)CC1 | 4.9 ± 0.8
NC(=O)CCBr.OC1NNCO1 | N[C@](O)(CCBr)N1CO[C@@H](O)N1 | 41.0 ± 0.8
CC#CC(=N)N.NC(=O)[SiH2]O | CC=C=C(N)N[SiH](O)C(N)=O | 28.2 ± 0.8
C=C(N)[SiH3].CCC/N=N/C | CC/C=N\N(C)C(C)(N)[SiH3] | 31.1 ± 0.7
CC(F)(Br)N=O.CSc1coso[nH]1 | CSC1=NOSO[C@H]1N(O)[C@](C)(F)Br | 23.3 ± 1.1
CC(C#N)CBr.FCCC#CCl | CC(CBr)C(=N)C(Cl)=C=CCF | 35.8 ± 0.8
C=CC(=C)C=N.NOCCCl | C/C=C(/C=N)CC(Cl)CON | 51.3 ± 2.1